Isomers by computed energy, eV (electronic energies, gas phase; best shapes found; machine-learned potential, ±0.02 eV)

OC1(P)CN=C(F)C1  0.00
C/C(F)=N/CC(=O)P  0.02
C=C(F)NCC(=O)P  0.50
C=C(F)NCC(O)=P  0.77
C=C(F)NCC1OP1  0.79
C=C(F)N/C=C(/O)P  0.93

CO/N=C/B(C)O[C@@H](C)[C@@H](F)Cl  0.00
CO/N=C/B(C)OCCC(F)Cl  0.03
CC[C@@H](OB/C=N/OC)[C@H](F)Cl  0.45
CO/N=C/[BH-](C)[O+]1CC1C(F)Cl  3.00

O=C1CCSC1  0.00
OC1=CSCC1  0.48
C/C=C(/O)C=S  0.80
CCSC=C=O  0.91
OC1(C=S)CC1  1.40

CC#CC(F)(F)Cl  0.00
C=C=C(Cl)C(F)F  0.04
CC1=C(Cl)C1(F)F  0.43
CC1=C(F)C1(F)Cl  0.83
CC1(F)C(F)=C1Cl  1.03